[2,3] sigmatropic shift, calculated reaction energy (electronic energies, gas phase; closed-shell steps only; from a machine-learned potential, ±0.7 kcal/mol)

reaction energy in kcal/mol
- N#CC1=CCCC1[N+](=O)[O-] → N#CC1=CCCC1ON=O: +1
- O=[N+]([O-])C1C=CCC1 → O=NOC1C=CCC1: +3
- NC(=O)C1=CCCC1[N+](=O)[O-] → NC(=O)C1=CCCC1ON=O: +4
- C=CC1=CCCC1[N+](=O)[O-] → C=CC1=CCCC1ON=O: +3
- C=C(CO)N(C)C#N → [C-]#[N+]C/C(CO)=N/C: +18